Computed reactions, easiest found (gas phase, no zero-point energy; relative to separate molecules; products apart, ions in contact; closed-shell steps only; machine-learned potential)

From CC(S)/C=C1/CN(C)C=N1

| product | barrier (kcal/mol) | reaction energy (kcal/mol) | kind |
|---|---|---|---|
| CC(S)Cc1cn(C)cn1 | 46.1 ± 2.1 | -20.1 ± 0.7 |  |
| C/N=C/N=C1\C[C@@H]1[C@@H](C)S | 64.3 ± 0.7 | 37.6 ± 0.7 | [1,5] shift of a group |
| C/N=C/N=C1\C[C@@H]1[C@H](C)S | 64.6 ± 0.7 | 37.5 ± 0.7 | [1,5] shift of a group |
| C[C@H](C1=NC=NC1)[C@@H](C)S | 72.0 ± 2.1 | -8.5 ± 0.7 | [1,5] shift of a group |
| CN1C=N[C@]2(C1)C[C@@H](S)C2 | 78.3 ± 2.1 | 6.7 ± 0.7 |  |
| CC(S)/C=C1/C=[N+](C)C[N-]1 | 98.8 ± 2.2 | 34.5 ± 0.7 | hydrogen shift |
| CN1CN=C([C@@H]2C[C@H]2S)C1 | 99.1 ± 2.1 | 17.4 ± 0.7 |  |
| CC(S)/C=C/CN(C)C#N | 107.5 ± 2.1 | 12.4 ± 0.7 |  |

From C=C(CCO)CC(N)=S

| product | barrier (kcal/mol) | reaction energy (kcal/mol) | kind |
|---|---|---|---|
| C=C(CCO)CC(=N)S | 39.6 ± 0.6 | 9.6 ± 0.6 | [1,3] hydrogen shift |
| C=C(C)CCO.N=C=S | 54.1 ± 0.6 | 16.5 ± 0.6 |  |
| NC1(S)CC(=CCO)C1 | 65.8 ± 0.6 | 25.2 ± 0.6 |  |
| CC1(CC(N)=S)CCO1 | 69.3 ± 0.6 | 2.5 ± 0.6 |  |
| NC1C/C(=C/CO)CS1 | 73.1 ± 0.7 | 4.6 ± 0.6 |  |
| OCCC1CNC(=S)C1 | 76.5 ± 2.1 | -11.7 ± 0.6 |  |
| C#CCCO.C=C(N)S | 76.8 ± 0.6 | 53.9 ± 0.6 |  |
| C=C(C)CC(N)=S.C=O | 94.2 ± 0.6 | 18.5 ± 0.6 | loss of formaldehyde |

From CC1=CC(CO)OC1

| product | barrier (kcal/mol) | reaction energy (kcal/mol) | kind |
|---|---|---|---|
| C=O.CC1C=COC1 | 53.9 ± 0.3 | 22.3 ± 0.3 | loss of formaldehyde |
| C=C(C)CC(=O)CO | 67.6 ± 2.0 | -5.1 ± 0.3 |  |
| C/C(=C/C=C/O)CO | 71.5 ± 0.3 | 6.7 ± 0.3 |  |
| CO.Cc1ccoc1 | 74.0 ± 0.3 | 9.0 ± 0.3 | loss of methanol |
| C[C@@]12CO[C@@H](CO1)C2 | 76.0 ± 0.3 | -3.9 ± 0.3 |  |
| C[C@@H]1CO[C@H]2CO[C@@H]12 | 76.5 ± 0.3 | 9.9 ± 0.3 |  |

From CC(Cl)N=O.NN1C=CCC1

| product | barrier (kcal/mol) | reaction energy (kcal/mol) | kind |
|---|---|---|---|
| C/C(Cl)=N\OC1CCCN1N | 19.1 ± 0.8 | -35.2 ± 0.8 | addition |
| C[C@@H](Cl)NO[C@@H]1C=CCN1N | 19.9 ± 0.8 | -22.2 ± 0.8 | addition |

From Cl[C@]12C[C@]1(Cl)C2

| product | barrier (kcal/mol) | reaction energy (kcal/mol) | kind |
|---|---|---|---|
| C=C(Cl)C(=C)Cl | 41.3 ± 0.5 | -32.4 ± 0.4 |  |
| C=C1CC1(Cl)Cl | 61.7 ± 2.0 | -7.3 ± 0.4 |  |

From CC(C)(N)/C(CS)=N/O

| product | barrier (kcal/mol) | reaction energy (kcal/mol) | kind |
|---|---|---|---|
| C=C(N=O)C(C)(C)N.S | 54.4 ± 0.6 | 37.5 ± 0.6 | loss of hydrogen sulfide |
| CC(C)([NH3+])/C(CS)=N/[O-] | 67.7 ± 0.7 | 37.1 ± 0.7 | [1,5] hydrogen shift |
| CC(C)=[NH2+].N#CCS.[OH-] | 72.8 ± 2.1 | 66.7 ± 2.1 |  |
| CC(C)(N)C(CS)N=O | 86.8 ± 0.6 | 19.5 ± 0.6 | [1,3] hydrogen shift |

From C#C/C=N/C(C)(N=C)OC

| product | barrier (kcal/mol) | reaction energy (kcal/mol) | kind |
|---|---|---|---|
| C#CC/N=C(/C)OC.C#N | 44.1 ± 0.7 | 0.7 ± 0.7 | loss of hydrogen cyanide |
| C#CC/N=C(/C)N=C.C=O | 45.7 ± 0.7 | 12.4 ± 0.7 | loss of formaldehyde |
| C#CC/N=C(\C)N=C.C=O | 49.9 ± 0.7 | 13.3 ± 0.7 | loss of formaldehyde |
| C#C/C=N\C/N=C(\C)OC | 57.7 ± 0.7 | -8.7 ± 0.7 | [1,3] shift of a group |
| C=NC=C=C/N=C(\C)OC | 80.1 ± 0.8 | -11.3 ± 0.7 | [1,5] shift of a group |
| C=C=CN1CC1(N=C)OC | 85.2 ± 0.7 | 18.4 ± 0.7 |  |

From C=C(C)C(=O)C(N)SC

| product | barrier (kcal/mol) | reaction energy (kcal/mol) | kind |
|---|---|---|---|
| C=[S+]C(N)C([O-])=C(C)C | 56.1 ± 0.7 | 45.3 ± 0.7 | [1,6] hydrogen shift |
| CC(C)=C=O.CSC=N | 64.5 ± 0.7 | 23.6 ± 0.6 |  |
| CSC1(N)OC1=C(C)C | 69.4 ± 2.1 | 27.0 ± 0.6 |  |

From CCP(C)C(N)=C=O

| product | barrier (kcal/mol) | reaction energy (kcal/mol) | kind |
|---|---|---|---|
| C=PCC.NC#CO | 61.6 ± 0.6 | 64.2 ± 0.6 |  |

From C[C@@H]1OC[C@](F)(C=O)[C@H]1C

| product | barrier (kcal/mol) | reaction energy (kcal/mol) | kind |
|---|---|---|---|
| C=C[C@H](C)[C@@](F)(C=O)CO | 71.2 ± 0.7 | 14.8 ± 0.7 |  |
| C=O.CC1=C(F)COC1C | 77.3 ± 0.7 | 31.8 ± 0.7 | loss of formaldehyde |
| C/C=C(\C)C(F)(C=O)CO | 79.3 ± 0.7 | 11.1 ± 0.7 |  |
| CCC(C)C(F)(C=O)C=O | 90.6 ± 2.1 | 6.2 ± 0.7 |  |

From C/C=N/[C@@H]1N=N[C@H]1F

| product | barrier (kcal/mol) | reaction energy (kcal/mol) | kind |
|---|---|---|---|
| C/C=N/C=C\F.N#N | 23.8 ± 2.1 | -55.5 ± 0.6 | retro-[2+2] cycloaddition |
| C/C=N/C=N/N=C/F | 26.1 ± 0.6 | -17.6 ± 0.6 | ring opening |
| CC#N.FC1C=NN1 | 51.2 ± 0.6 | 3.1 ± 0.6 |  |

From CO/C(Cl)=C/O.COC1C=CO1

| product | barrier (kcal/mol) | reaction energy (kcal/mol) | kind |
|---|---|---|---|
| CO[C@@H]1C[C@H]([C@](Cl)(C=O)OC)O1 | 23.9 ± 0.8 | -42.1 ± 0.8 | addition |
| CO[C@@H]1OC[C@@H]1[C@@](Cl)(C=O)OC | 36.8 ± 0.8 | -37.6 ± 0.8 | addition |
| CO/C(Cl)=C/O[C@@H]1C[C@H](OC)O1 | 41.6 ± 0.9 | -27.6 ± 0.8 | addition |